[1,3] hydrogen shift: 10 computed examples (electronic energies, gas phase; closed-shell steps only; ±0.7 kcal/mol)

reaction energy in kcal/mol
C=C1CCNC1(O)POC>>C=C1CC[NH2+]C1(O)[P-]OC  35
Cc1c[nH]c(=O)nc1N>>Cc1cnc(O)nc1N  -1
CSc1c[nH]c(=O)nc1N>>CSC1C=[NH+]C([O-])=NC1=N  43
Nc1ccc(-c2c[nH]c(=O)nc2N)cc1>>N=c1[nH]c(=O)[nH]cc1-c1ccc(N)cc1  1
CC/C(=C/O)C(C)C>>CCC(C=O)C(C)C  -8
CC=C=C(OC=O)C(N)=O>>CC=C=C(OC=O)C(=N)O  11
CC1CN(N)C1=N>>CC1[CH-]N([NH3+])C1=N  70
Nc1nc(=O)[nH]cc1Cc1ccccc1>>N=C1N=C([O-])[NH+]=CC1Cc1ccccc1  42
CN[C@@H](N)[C@H](C)C(C)=S>>CNC(N)/C(C)=C(\C)S  4
C=C1CN(C)CCC1=O>>C=C1CN(C)CC=C1O  7